Calculated barriers (gas phase, no zero-point energy; closed-shell steps only; from a machine-learned potential)

**C/C(=N/O)C1CC1**
1. CC/C=C(\C)N=O; barrier 56.2 ± 0.5 kcal/mol
2. CC/C=C(/C)N=O; barrier 60.3 ± 0.5 kcal/mol
3. C/C=C\C(C)=N/O; barrier 63.5 ± 2.1 kcal/mol
4. C=C/C=C(/C)NO; barrier 65.4 ± 2.1 kcal/mol